Computed reactions and their energies (electronic energies, gas phase; products apart; closed-shell steps only; from a machine-learned potential)

Start: C#CC1(OCCSC)ONO1
* C#CC(=O)OCCSC.N=O, energy change -29.0 ± 0.8 kcal/mol  (retro-[2+2] cycloaddition)
* C=C=C1ONO1.CSCC=O, energy change 16.9 ± 0.8 kcal/mol

* * *

Start: BOC(C)C(=O)/C=C/C
* C[C@@H]1BO[C@H](C)C(=O)C1, energy change -24.7 ± 0.6 kcal/mol
* B=O.C/C=C/C(O)=C\C, energy change 2.5 ± 0.6 kcal/mol
* CC[C@@H]1BO[C@@H](C)C1=O, energy change -24.8 ± 0.6 kcal/mol
* BO/C(C)=C(O)\C=C\C, energy change 9.5 ± 0.6 kcal/mol  ([1,3] hydrogen shift)
* BOC=C.CCC=C=O, energy change 32.2 ± 0.6 kcal/mol
* BOC(C)C(O)=C=CC, energy change 26.1 ± 0.6 kcal/mol  ([1,3] hydrogen shift)

* * *

Start: O=S(=O)(Cl)CCCO
* O=S1(O)(Cl)CCCO1, energy change 34.1 ± 0.6 kcal/mol
* Cl.O=S1(=O)CCCO1, energy change 0.8 ± 0.6 kcal/mol  (loss of hydrogen chloride)
* Cl.O=S(=O)=CCCO, energy change 36.4 ± 0.6 kcal/mol  (loss of hydrogen chloride)
* C=CCS(=O)(=O)Cl.O, energy change 12.9 ± 0.6 kcal/mol  (loss of water)
* O=S(O)(Cl)=CCCO, energy change 44.5 ± 0.6 kcal/mol  ([1,3] hydrogen shift)
* C=CO.C=S(=O)(O)Cl, energy change 67.5 ± 0.6 kcal/mol
* Cl.O=CCCS(=O)O, energy change 12.8 ± 0.6 kcal/mol  (loss of hydrogen chloride)
* O=S(=O)(CCl)CCO, energy change 6.4 ± 0.6 kcal/mol

* * *

Start: O=C(O)/C=C\COO
* O.O=C/C=C\C(=O)O, energy change -55.9 ± 0.3 kcal/mol  (loss of water)